Easiest computed reactions found for C=CC(=O)CB(O)O, by partner (gas phase, no zero-point energy; relative to separate molecules; ±0.7 kcal/mol)

| partner | products | barrier (kcal/mol) | reaction energy (kcal/mol) |
|---|---|---|---|
| formic acid | O=COC/C=C(\O)CB(O)O | 29.0 | -8.8 |
| formonitrile oxide | OB(O)CC1=CCON=CO1 | 29.9 | -17.1 |
| methanethiol | C=CC(O)(CB(O)O)SC | 36.9 | -8.6 |
| ammonia | C=CC(N)(O)CB(O)O | 39.9 | -6.2 |
| phosphine | OB(O)C/C(O)=C/CP | 40.8 | -13.3 |